Calculated reactions, lowest barriers found (electronic energies, gas phase; relative to separate molecules; closed-shell steps only)

reactant: C=C1C=CC1S.C=C1[S+]2[BH2-]C12C
product: CC12[BH2-][S+]1C21CCC2=CC1C2S
reaction energy: -7.6 ± 0.8 kcal/mol
barrier: 33.9 ± 0.8 kcal/mol

reactant: C=C1C=CC1S.C=C1[S+]2[BH2-]C12C
product: C=C1[S+]2[BH-](CC3=CCC3S)C12C
reaction energy: -34.1 ± 0.8 kcal/mol
barrier: 35.3 ± 0.8 kcal/mol

* * *

reactant: CC[C@@]1(C)O[C@@H]1C(=O)SC
product: CCC(C)C(=O)C(=O)SC
reaction energy: -18.4 ± 0.7 kcal/mol
barrier: 56.1 ± 2.1 kcal/mol

reactant: CC[C@@]1(C)O[C@@H]1C(=O)SC
product: C=C(CC)C(O)C(=O)SC
reaction energy: -6.0 ± 0.7 kcal/mol
barrier: 58.5 ± 0.7 kcal/mol

reactant: CC[C@@]1(C)O[C@@H]1C(=O)SC
product: C/C=C(\C)C(O)C(=O)SC
reaction energy: -10.2 ± 0.7 kcal/mol
barrier: 58.8 ± 0.7 kcal/mol

reactant: CC[C@@]1(C)O[C@@H]1C(=O)SC
product: CCC1(C)[OH+]/C1=C(\[O-])SC
reaction energy: 54.2 ± 0.7 kcal/mol
barrier: 68.0 ± 0.7 kcal/mol

reactant: CC[C@@]1(C)O[C@@H]1C(=O)SC
product: CCC1(C)O/C1=C(/O)SC
reaction energy: 29.5 ± 0.7 kcal/mol
barrier: 72.8 ± 0.7 kcal/mol

* * *

reactant: C=C1CCN=C1/C(F)=C\C
product: C=C/C(F)=C1\NCCC1=C
reaction energy: 5.5 ± 0.7 kcal/mol
barrier: 33.5 ± 0.7 kcal/mol